[R]C1CNC1=O ([1,3] hydrogen shift): calculated barriers against R (electronic energies, gas phase; closed-shell steps only; lowest routes found)

R = methoxymethyl: COCC1CNC1=O → COCC1CN=C1O

| R | barrier (kcal/mol) | reaction energy (kcal/mol) |
|---|---|---|
| methylsulfinyl | 40.5 ± 0.6 | 16.8 ± 0.6 |
| methylsulfonyl | 56.9 ± 0.6 | 17.3 ± 0.6 |
| isopropyl | 63.2 ± 0.6 | 16.0 ± 0.6 |
| tert-butyl | 63.2 ± 0.6 | 16.1 ± 0.6 |
| cyclopropyl | 63.4 ± 0.6 | 16.3 ± 0.6 |
| 4-methoxyphenyl | 63.5 ± 0.9 | 15.6 ± 0.9 |
| dimethylamino | 63.5 ± 0.6 | 16.1 ± 0.6 |
| isopropenyl | 63.5 ± 0.6 | 15.8 ± 0.6 |
| H | 63.5 ± 0.3 | 15.8 ± 0.4 |
| ethyl | 63.6 ± 0.5 | 16.0 ± 0.5 |
| methyl | 63.6 ± 0.4 | 15.9 ± 0.4 |
| trimethylsilyl | 63.6 ± 0.6 | 16.5 ± 0.6 |
| methoxy | 63.6 ± 0.5 | 15.9 ± 0.5 |
| 4-aminophenyl | 63.6 ± 0.8 | 15.6 ± 0.8 |
| 4-methylphenyl | 63.6 ± 0.8 | 15.5 ± 0.8 |
| vinyl | 63.7 ± 0.5 | 15.7 ± 0.5 |
| 4-fluorophenyl | 63.7 ± 0.8 | 15.6 ± 0.8 |
| fluoro | 63.9 ± 0.4 | 14.6 ± 0.4 |
| 4-chlorophenyl | 63.9 ± 0.8 | 15.6 ± 0.8 |
| silyl | 63.9 ± 0.4 | 16.1 ± 0.4 |
| 4-(trifluoromethyl)phenyl | 64.0 ± 1.1 | 15.7 ± 1.1 |
| methoxymethyl | 64.1 ± 0.6 | 16.4 ± 0.6 |
| 4-pyridyl | 64.1 ± 0.8 | 15.7 ± 0.8 |
| cyclobutyl | 64.1 ± 0.6 | 16.5 ± 0.6 |
| propynyl | 64.1 ± 0.6 | 15.8 ± 0.6 |
| aminomethyl | 64.1 ± 0.5 | 17.3 ± 0.5 |
| acetoxy | 64.1 ± 0.6 | 15.3 ± 0.6 |
| 4-cyanophenyl | 64.2 ± 0.9 | 15.7 ± 0.9 |
| methylthio | 64.3 ± 0.5 | 15.6 ± 0.5 |
| bromo | 64.3 ± 0.4 | 14.8 ± 0.4 |
| ethynyl | 64.4 ± 0.5 | 15.8 ± 0.5 |
| 2-thienyl | 64.4 ± 0.7 | 16.2 ± 0.7 |
| chloro | 64.4 ± 0.4 | 14.9 ± 0.4 |
| hydroxy | 64.4 ± 0.4 | 16.0 ± 0.4 |
| fluoromethyl | 64.5 ± 0.5 | 16.3 ± 0.5 |
| allyl | 64.5 ± 0.6 | 16.3 ± 0.6 |
| phenoxy | 64.7 ± 0.8 | 15.8 ± 0.8 |
| carboxymethyl | 64.7 ± 0.6 | 15.6 ± 0.6 |
| trifluoromethyl | 64.7 ± 0.6 | 15.4 ± 0.6 |
| cyanomethyl | 64.7 ± 0.6 | 16.3 ± 0.6 |
| trifluoromethoxy | 64.8 ± 0.7 | 15.0 ± 0.7 |
| mercapto | 64.8 ± 0.4 | 15.6 ± 0.4 |
| dimethylphosphino | 65.0 ± 0.6 | 16.5 ± 0.6 |
| propargyl | 65.1 ± 0.6 | 17.1 ± 0.6 |
| amino | 65.2 ± 0.4 | 16.0 ± 0.4 |
| cyano | 65.3 ± 0.5 | 15.6 ± 0.5 |
| carboxy | 65.3 ± 0.6 | 16.9 ± 0.6 |
| formyl | 65.4 ± 0.5 | 16.9 ± 0.5 |
| difluoromethyl | 65.4 ± 0.6 | 16.4 ± 0.6 |
| acetyl | 65.7 ± 0.6 | 18.0 ± 0.6 |
| hydroxymethyl | 65.8 ± 0.5 | 17.4 ± 0.5 |
| carbamoyl | 66.1 ± 0.6 | 18.7 ± 0.6 |
| oxiranyl | 66.1 ± 0.6 | 16.8 ± 0.6 |
| dihydroxyboryl | 69.9 ± 0.6 | 20.5 ± 0.6 |